Hydrogen shift, calculated barrier (gas phase, electronic energies; closed-shell steps only)

barrier in kcal/mol
FCC1=CCN[SiH2]C1 | FCC1=CC[NH2+][SiH2][CH-]1 | 62.5 ± 0.6
CN1CCC=C1CF | C[NH+]1CC=C[C-]1CF | 64.7 ± 0.6
CC(=O)OC1C=CCNC1=O | CC(=O)OC1=C([O-])[NH2+]CC=C1 | 75.7 ± 0.8
CC[C@H]1CNC[C@H]1N | CC[C-]1C[NH2+]CC1N | 76.2 ± 0.6
S=C1CCN=C1Br | [S-]C1=CC[NH+]=C1Br | 95.8 ± 2.1